Calculated reaction path (electronic energies, gas phase; ±0.8 kcal/mol)

CC[C@](C)(O[C@H](C)Cl)C(N)=S → CC[C@](C)(O[C@H](C)Cl)C(=N)S ([1,3] hydrogen shift)

Reactant (Å):
C -0.83 2.18 1.00
C -0.89 1.58 -0.40
C -0.65 0.06 -0.43
C -1.63 -0.69 0.45
O 0.73 -0.09 -0.01
C 1.11 -1.17 0.75
C 2.49 -0.89 1.30
Cl 1.17 -2.71 -0.23
C -0.77 -0.37 -1.90
N 0.39 -0.45 -2.55
S -2.23 -0.58 -2.64
H -0.88 3.27 0.94
H 0.10 1.92 1.50
H -1.66 1.85 1.62
H -1.86 1.77 -0.86
H -0.13 2.04 -1.03
H -1.51 -1.77 0.35
H -1.52 -0.40 1.49
H -2.64 -0.44 0.12
H 0.40 -1.39 1.54
H 2.84 -1.73 1.88
H 3.18 -0.71 0.48
H 2.44 -0.00 1.93
H 1.25 -0.43 -2.03
H 0.38 -0.74 -3.51

Transition state (Å), 40.0 kcal/mol above it:
C -0.86 2.20 1.00
C -0.85 1.59 -0.39
C -0.57 0.08 -0.41
C -1.59 -0.70 0.42
O 0.78 -0.05 0.06
C 1.16 -1.15 0.81
C 2.53 -0.88 1.37
Cl 1.22 -2.67 -0.19
C -0.62 -0.36 -1.85
N 0.40 -0.54 -2.63
S -2.04 -0.59 -2.80
H -0.95 3.28 0.93
H 0.06 1.97 1.54
H -1.71 1.84 1.60
H -1.80 1.76 -0.90
H -0.08 2.06 -0.99
H -1.45 -1.77 0.33
H -1.53 -0.41 1.47
H -2.58 -0.46 0.05
H 0.44 -1.38 1.58
H 2.87 -1.73 1.95
H 3.23 -0.69 0.56
H 2.48 0.00 2.01
H 1.34 -0.48 -2.23
H -0.59 -0.78 -3.56

Product (Å), at 13.7 kcal/mol:
C -0.87 2.18 0.96
C -0.78 1.58 -0.43
C -0.50 0.07 -0.44
C -1.55 -0.71 0.34
O 0.83 -0.05 0.10
C 1.17 -1.15 0.87
C 2.52 -0.88 1.48
Cl 1.26 -2.68 -0.12
C -0.44 -0.37 -1.91
N 0.62 -0.50 -2.60
S -2.02 -0.60 -2.68
H -0.98 3.26 0.89
H 0.03 1.97 1.53
H -1.72 1.80 1.52
H -1.71 1.75 -0.98
H 0.02 2.05 -0.99
H -1.40 -1.78 0.25
H -1.53 -0.43 1.39
H -2.53 -0.47 -0.05
H 0.42 -1.37 1.62
H 2.83 -1.74 2.08
H 3.25 -0.71 0.69
H 2.45 -0.00 2.11
H 1.42 -0.34 -2.00
H -1.49 -0.78 -3.89

Bond lengths, start to saddle to product (Å; atoms in order): N10-H25 1.00, 1.38, 2.48; S11-H25 2.76, 1.65, 1.34


CC#CCP(C)(C)=O → CC#CC=P(C)(C)O ([1,3] hydrogen shift)

Reactant (Å):
C 0.83 -0.01 0.85
P -0.97 0.26 0.97
C -1.39 -0.55 2.52
C -1.66 -0.78 -0.32
O -1.37 1.68 0.90
C 1.35 0.31 -0.48
C 1.72 0.58 -1.59
C 2.20 0.93 -2.93
H 1.30 0.62 1.61
H 1.05 -1.05 1.10
H -0.87 -0.05 3.34
H -2.46 -0.45 2.68
H -1.12 -1.60 2.51
H -1.37 -0.37 -1.29
H -1.29 -1.80 -0.24
H -2.74 -0.77 -0.24
H 3.05 0.32 -3.21
H 1.41 0.77 -3.67
H 2.49 1.97 -2.96

Transition state (Å), 52.0 kcal/mol above it:
C 0.84 0.27 0.91
P -0.89 0.21 1.03
C -1.50 -0.78 2.40
C -1.76 -0.31 -0.45
O -1.09 1.72 1.31
C 1.42 0.22 -0.40
C 1.88 0.23 -1.52
C 2.47 0.28 -2.86
H 0.15 1.63 1.25
H 1.39 -0.23 1.70
H -0.91 -0.53 3.28
H -2.54 -0.53 2.60
H -1.40 -1.84 2.19
H -1.31 0.20 -1.29
H -1.66 -1.38 -0.58
H -2.81 -0.04 -0.37
H 3.29 -0.42 -2.95
H 1.73 0.03 -3.61
H 2.85 1.28 -3.09

Product (Å), at 28.8 kcal/mol:
C 0.82 -0.21 0.79
P -0.80 0.11 0.99
C -1.45 -0.71 2.45
C -1.79 -0.33 -0.43
O -1.27 1.65 1.21
C 1.45 -0.01 -0.47
C 1.97 0.15 -1.55
C 2.61 0.33 -2.85
H -0.49 2.21 1.27
H 1.40 -0.46 1.66
H -0.76 -0.54 3.28
H -2.42 -0.29 2.71
H -1.54 -1.78 2.27
H -1.31 0.10 -1.31
H -1.84 -1.41 -0.54
H -2.80 0.09 -0.33
H 3.47 -0.34 -2.95
H 1.92 0.10 -3.66
H 2.97 1.35 -2.99

Bond lengths, start to saddle to product (Å; atoms in order): C1-H9 1.09, 1.56, 2.79; O5-H9 2.96, 1.24, 0.96


C1CONSC1 → N=[S+]CCC[O-] (ring opening)

Reactant (Å):
C -0.66 0.35 -0.71
C -0.62 0.92 0.70
O 0.41 0.31 1.48
N 1.54 0.23 0.60
S 1.45 -1.33 -0.20
C -0.28 -1.12 -0.72
H -1.68 0.46 -1.11
H 0.01 0.91 -1.36
H -0.48 2.00 0.68
H -1.54 0.69 1.25
H 2.32 0.14 1.25
H -0.37 -1.55 -1.72
H -0.91 -1.68 -0.04

Transition state (Å), 32.8 kcal/mol above it:
C -0.78 0.28 -0.66
C -0.80 0.93 0.74
O -0.50 0.08 1.78
N 1.80 0.15 0.60
S 1.66 -1.06 -0.45
C -0.12 -1.09 -0.68
H -1.81 0.14 -1.01
H -0.29 0.95 -1.37
H -0.14 1.80 0.78
H -1.81 1.30 0.98
H 2.78 0.16 0.89
H -0.28 -1.59 -1.64
H -0.53 -1.71 0.11

Product (Å), at 28.9 kcal/mol:
C -0.89 0.16 -0.63
C -0.99 0.86 0.72
O -1.47 0.08 1.72
N 2.02 0.18 0.63
S 1.77 -0.66 -0.73
C 0.03 -1.06 -0.58
H -1.89 -0.17 -0.92
H -0.55 0.86 -1.38
H 0.02 1.15 1.06
H -1.56 1.80 0.65
H 2.99 0.48 0.59
H -0.17 -1.74 -1.41
H -0.12 -1.60 0.36

Changing bonds at start, saddle and product (Å; atoms numbered as listed): O3-N4 1.44, 2.58, 3.66